Loss of acetaldehyde: 6 computed examples (electronic energies, gas phase; products apart; closed-shell steps only; machine-learned potential, ±0.6 kcal/mol)

(barrier, reaction energy; kcal/mol)
C=C[C@H](Cl)O[C@H](C)O>>C=CC(O)Cl.CC=O  49.4  14.2
CC(O)N(C)C=C=O>>CC=O.CNC=C=O  41.7  14.4
C=NCOC1=CC1(C)OCC>>C=NCOC1C=C1C.CC=O  45.3  4.1
C=COC(C#N)CN>>CC=O.N#C/C=C/N  48.5  -6.7
C=COC(=C)C(=C)N=C>>C#CC(=C)N=C.CC=O  64.1  21.0
CCOPNC>>CC=O.CNP  66.0  29.5